Computed reactions, easiest found (gas phase, electronic energies; reactants and products apart; from a machine-learned potential, ±0.6 kcal/mol)

# C=C(CC)CF.C=C=NC(=O)Br
- C=C1CC(CC)(CF)OC(Br)=N1: barrier 15.9 kcal/mol   energy change -38.7 kcal/mol  ([4+2] cycloaddition)
- CC/C(=C\F)CC/C=N\C(=O)Br: barrier 41.3 kcal/mol   energy change -34.3 kcal/mol  (addition)
- Br.C=C(CF)CCC(=C)N=C=O: barrier 44.1 kcal/mol   energy change -26.6 kcal/mol

# CSC(C)SC.OCC#CC=S
- CSC(C)SCC(=C=CS)CO: barrier 54.0 kcal/mol   energy change -24.3 kcal/mol  (addition)

# CN/C=C/[Si](C)(S)CO
- C/[NH+]=C\C[Si](C)([S-])CO: barrier 35.1 kcal/mol   energy change 7.4 kcal/mol  ([1,3] hydrogen shift)
- C.CN/C=C/[Si](=S)CO: barrier 55.6 kcal/mol   energy change 16.9 kcal/mol  (loss of methane)
- CN/C=C/C[Si](C)(O)S: barrier 62.3 kcal/mol   energy change -36.5 kcal/mol

# C=C1C([C@@H](C)F)=C[C@@H]1O
- C=C=C(/C=C/O)C(C)F: barrier 35.7 kcal/mol   energy change 2.3 kcal/mol  (ring opening)
- C=C=C(/C=C\O)C(C)F: barrier 48.3 kcal/mol   energy change 0.6 kcal/mol  (ring opening)
- C=CC1=CC(O)C1=C.F: barrier 61.2 kcal/mol   energy change 12.2 kcal/mol  (loss of hydrogen fluoride)
- C=C/C(=C\C=O)C(C)F: barrier 78.8 kcal/mol   energy change -17.2 kcal/mol
- CC1=C(C(C)F)C=C1O: barrier 87.0 kcal/mol   energy change 27.8 kcal/mol  ([1,5] hydrogen shift)
- CC(F)C1=C(CO)C=C1: barrier 94.4 kcal/mol   energy change 37.1 kcal/mol  ([1,5] shift of a group)

# C#CC1(F)C=C1.C=C(S)CO
- C#C[C@@]1(F)C[C@H]1CC(=S)CO: barrier 19.1 kcal/mol   energy change -45.9 kcal/mol  (addition)

# C=C1OC(=O)CN1C(C)C
- C=CC.CC1=NCC(=O)O1: barrier 49.7 kcal/mol   energy change 8.6 kcal/mol  (loss of propene)
- Cc1oc([O-])c[n+]1C(C)C: barrier 76.9 kcal/mol   energy change 5.5 kcal/mol  ([1,4] hydrogen shift)
- C=C1O[C@@]2(O)C[C@H](C)N1C2: barrier 94.4 kcal/mol   energy change 17.1 kcal/mol